Computed reactant, transition state and product (gas phase, no zero-point energy; ±0.6 kcal/mol)

CC1OCN(O)N1C → CNC(C)OCN=O

18
reactant, positions in Å
C 0.32 1.66 1.17
C 0.20 0.81 -0.06
O 1.47 0.48 -0.56
C 1.18 -0.64 -1.37
N 0.27 -1.46 -0.60
O 1.04 -2.28 0.28
N -0.42 -0.50 0.21
C -1.85 -0.54 -0.06
H 0.92 1.14 1.92
H 0.80 2.61 0.93
H -0.66 1.86 1.59
H -0.37 1.33 -0.84
H 2.09 -1.18 -1.61
H 0.65 -0.32 -2.28
H 1.38 -1.67 0.95
H -2.23 -1.52 0.19
H -2.09 -0.31 -1.10
H -2.34 0.20 0.58

18
transition state, 36.0 kcal/mol above the reactant
C 0.40 1.64 1.12
C 0.26 0.81 -0.12
O 1.50 0.50 -0.66
C 1.25 -0.62 -1.50
N 0.30 -1.51 -0.81
O 0.98 -2.24 0.19
N -0.33 -0.53 0.16
C -1.78 -0.63 0.20
H 1.03 1.12 1.83
H 0.86 2.59 0.86
H -0.57 1.84 1.56
H -0.39 1.28 -0.87
H 2.17 -1.16 -1.68
H 0.79 -0.28 -2.43
H 0.28 -1.18 0.89
H -2.03 -1.67 0.37
H -2.20 -0.29 -0.74
H -2.15 -0.02 1.02

18
product, 3.5 kcal/mol relative to the reactant
C 0.71 1.45 1.04
C 0.23 0.58 -0.10
O 1.40 0.04 -0.69
C 1.18 -0.87 -1.70
N 1.24 -2.31 -1.31
O 1.43 -2.50 -0.13
N -0.68 -0.49 0.27
C -2.03 -0.04 0.57
H 1.25 0.83 1.76
H 1.37 2.22 0.67
H -0.14 1.92 1.54
H -0.30 1.18 -0.85
H 1.97 -0.78 -2.45
H 0.21 -0.76 -2.19
H -0.29 -1.01 1.04
H -2.65 -0.90 0.79
H -2.44 0.45 -0.32
H -2.10 0.66 1.40

Bond lengths, start to saddle to product (Å; atoms in order): N5-N7 1.43, 1.51, 3.08; O6-H15 0.97, 1.45, 2.56; N7-H15 2.27, 1.15, 1.01


CN1CC[C@](F)(Br)[C@@H](F)O1 → C=NCC[C@](F)(Br)[C@H](O)F

18
reactant, positions in Å
C -1.23 2.03 0.36
N -0.79 0.74 -0.13
C -0.59 -0.21 0.96
C -0.11 -1.52 0.36
C 1.14 -1.28 -0.45
F 1.44 -2.37 -1.21
Br 2.67 -0.96 0.72
C 1.01 -0.06 -1.37
F 0.18 -0.41 -2.40
O 0.52 1.03 -0.68
H -0.54 2.45 1.10
H -2.21 1.90 0.82
H -1.32 2.71 -0.48
H -1.55 -0.35 1.44
H 0.13 0.17 1.70
H 0.08 -2.27 1.12
H -0.86 -1.89 -0.34
H 1.97 0.24 -1.78

18
transition state, 56.5 kcal/mol above the reactant
C -1.06 2.02 0.67
N -1.40 0.75 0.38
C -0.70 -0.27 1.14
C -0.22 -1.42 0.26
C 1.05 -1.15 -0.54
F 1.45 -2.32 -1.12
Br 2.51 -0.59 0.64
C 0.88 -0.05 -1.61
F 0.37 -0.67 -2.74
O 0.00 0.85 -1.13
H -0.45 2.21 1.56
H -1.78 2.78 0.38
H -0.20 1.94 -0.27
H -1.45 -0.66 1.83
H 0.12 0.14 1.72
H -0.01 -2.29 0.89
H -0.99 -1.70 -0.45
H 1.84 0.39 -1.88

18
product, -18.3 kcal/mol relative to the reactant
C -1.88 1.66 0.64
N -1.88 0.39 0.63
C -0.74 -0.27 1.25
C -0.18 -1.35 0.33
C 1.12 -1.06 -0.39
F 1.47 -2.18 -1.09
Br 2.57 -0.72 0.87
C 1.12 0.08 -1.41
F 0.13 -0.20 -2.32
O 0.88 1.28 -0.79
H -1.06 2.25 1.06
H -2.72 2.19 0.20
H 1.04 1.98 -1.42
H -1.12 -0.75 2.15
H 0.04 0.44 1.55
H 0.01 -2.27 0.88
H -0.91 -1.58 -0.44
H 2.06 0.06 -1.96

Bond lengths, start to saddle to product (Å; atoms in order): C1-H13 1.09, 1.27, 3.58; N2-O10 1.46, 2.07, 3.22; O10-H13 2.50, 1.40, 0.96